Lowest calculated barriers found (electronic energies, gas phase; reactants and products apart; from a machine-learned potential)

Reactions of COC(C)CC#CCCO
- C=C=CCC(C)OC.C=O: barrier 215 ± 2 kJ/mol, energy change 100 ± 2 kJ/mol
- C=C=CCCO.C=COC: barrier 270 ± 2 kJ/mol, energy change 112 ± 2 kJ/mol
- C/C=C/C#CCCO.CO: barrier 275 ± 2 kJ/mol, energy change 74 ± 2 kJ/mol
- C=CC#CCC(C)OC.O: barrier 297 ± 2 kJ/mol, energy change 52 ± 2 kJ/mol
- COC(C)CC1=CCCO1: barrier 336 ± 2 kJ/mol, energy change -93 ± 2 kJ/mol
- C=O.CC#CCC(C)OC: barrier 406 ± 2 kJ/mol, energy change 85 ± 2 kJ/mol

Reactions of C=C(O[C@@H](O)[SiH3])[C@H](C)F
- CC(=O)C(C)F.O=C[SiH3]: barrier 123 ± 3 kJ/mol, energy change 11 ± 3 kJ/mol
- C=C(O)C(C)F.O=C[SiH3]: barrier 200 ± 3 kJ/mol, energy change 58 ± 3 kJ/mol
- C[C@H](F)[C@H]1C[SiH2][C@H](O)O1: barrier 204 ± 3 kJ/mol, energy change -99 ± 3 kJ/mol
- CC(=O)C(C)F.OC=[SiH2]: barrier 231 ± 3 kJ/mol, energy change 107 ± 3 kJ/mol
- C=CC(=C)OC(O)[SiH3].F: barrier 232 ± 3 kJ/mol, energy change 59 ± 3 kJ/mol

Reactions of CCCOC(=O)C(=O)CC
- C=CC.CCC(=O)C(=O)O: barrier 225 ± 2 kJ/mol, energy change 57 ± 2 kJ/mol
- C/C=C(/O)C(=O)OCCC: barrier 310 ± 2 kJ/mol, energy change 20 ± 2 kJ/mol
- C=C.CCCOC(=O)C=O: barrier 341 ± 2 kJ/mol, energy change 142 ± 2 kJ/mol
- CCC(=O)C(=O)CCCO: barrier 378 ± 2 kJ/mol, energy change 40 ± 2 kJ/mol

Reactions of C=CO/N=C/Cl.ClC1=NCBC1
- Cl/C=N/C/C=[O+]/[BH-]1CN=C(Cl)C1: barrier 79 ± 9 kJ/mol, energy change -221 ± 4 kJ/mol
- C[C@@H](O/N=C/Cl)[C@]1(Cl)CBC=N1: barrier 111 ± 4 kJ/mol, energy change -99 ± 4 kJ/mol
- Cl/C=N/[O+]1CCC2(Cl)C[BH-]1C=N2: barrier 133 ± 4 kJ/mol, energy change -112 ± 4 kJ/mol
- Cl/C=N/OCCC1(Cl)CBC=N1: barrier 144 ± 4 kJ/mol, energy change -93 ± 4 kJ/mol